Loss of ethylene: 6 computed examples (gas phase, no zero-point energy; closed-shell steps only)

(barrier; kJ/mol)
CCS(=O)(=O)O → C=C.O=S(O)O: 267 ± 2
C=CO/C(CO)=C(/C)N → C=C.CC(=N)C(=O)CO: 276 ± 9
O=S(=O)(O)CCCl → C=C.O=S(=O)(O)Cl: 382 ± 9
CCOP1CCSC1 → C=C.OP1CCSC1: 278 ± 2
CCN(C=O)/C=C(\F)NC → C=C.CNC(F)/C=N\C=O: 304 ± 3
C=C(CN)C(N)(Cl)CC → C/C(CN)=C(\N)Cl.C=C: 276 ± 3